Dissociation, calculated barrier (gas phase, no zero-point energy)

barrier in kcal/mol
CCNC(Br)OC>>CC/[NH+]=C/OC.[Br-]  13.4 ± 0.5
CCNC(Cl)(CC)CCl>>CC/[NH+]=C(\CC)CCl.[Cl-]  19.5 ± 0.6
CONC(O)=C=S>>C[O-].N=C(O)C#[S+]  23.7 ± 2.1
O=C1OC([O-])=C(c2ccncc2)C1O>>O=C1C=C(c2ccncc2)C(=O)O1.[OH-]  37.1 ± 1.0